Calculated barriers (gas phase, electronic energies; relative to separate molecules; closed-shell steps only; from a machine-learned potential)

**CC(C)=N/C=C(\C)P**
1. CC1(P)C=NC1(C)C; barrier 1.95 ± 0.02 eV
2. C=C(C)/N=C\C(C)P; barrier 2.04 ± 0.02 eV
3. C=C(C)/N=C/C(C)P; barrier 2.85 ± 0.02 eV
**CC1CC=C(O)C1**
1. CC1CCC(=O)C1; barrier 2.74 ± 0.01 eV
2. C=C(O)[C@H]1C[C@H]1C; barrier 3.30 ± 0.09 eV
3. CC(C)CC=C=O; barrier 3.66 ± 0.01 eV
4. CC1C=CC(=O)C1.[H][H]; barrier 4.16 ± 0.01 eV
**C[C@]1(S)NC[C@H](CO)[C@H]1CO**
1. CC1=[NH+]C[C@H](CO)[C@H]1CO.[SH-]; barrier 0.97 ± 0.03 eV
2. C=C1[C@@H](CO)CN[C@]1(C)S.O; barrier 3.07 ± 0.03 eV
3. C=C1CN[C@](C)(S)[C@@H]1CO.O; barrier 3.12 ± 0.03 eV
4. CC(=S)NCC(CO)CCO; barrier 3.23 ± 0.03 eV
5. C[C@]1(S)[NH2+]C[C-](CO)[C@H]1CO; barrier 3.40 ± 0.03 eV
6. C=O.C[C@]1(S)NCC[C@H]1CO; barrier 4.10 ± 0.03 eV
7. C=O.C[C@@]1(S)C[C@@H](CO)CN1; barrier 4.22 ± 0.03 eV
8. C=N[C@](C)(S)[C@H](CO)CCO; barrier 4.85 ± 0.03 eV
**C/N=C(\S)C(C)(O)OC**
1. C/N=C(\S)C(C)=O.CO; barrier 1.83 ± 0.03 eV
2. CNC(=S)C(C)(O)OC; barrier 2.80 ± 0.03 eV
3. C.C/N=C(\S)C(=O)OC; barrier 3.79 ± 0.03 eV
**O=C=NC1=CC1.PCC/C=C\S**
1. O=C1N=C2C[C@H]2[C@H](S)[C@@H]1CCP; barrier 1.20 ± 0.04 eV
**CC(C)=C(C(C)CS)N(C)S**
1. C/C=C(/C(C)C)N(C)S.C=S; barrier 1.94 ± 0.03 eV
2. C=CC(=C(C)C)N(C)S.CS; barrier 3.32 ± 0.09 eV
3. C=S.CCC(=C(C)C)N(C)S; barrier 3.62 ± 0.03 eV